Easiest calculated reactions found for COC(=O)C1=CC(=O)OC1=O, by partner (electronic energies, gas phase; relative to separate molecules; ±0.8 kcal/mol)

barrier and reaction energy in kcal/mol
methanethiol → COC(=O)/C(=C/C(=O)SC)C(=O)O   37   -11
acetic acid → COC(=O)[C@H]1C(=O)OC(=O)[C@@H]1OC(C)=O   26   -12
methyl vinyl ether → COC1=C2C(=O)OC(=O)[C@H]2[C@H](OC)CO1   35   -12
dimethylborane → COC(=O)C1=CC(OB(C)C)OC1=O   8   -46